Calculated reaction path (gas phase, no zero-point energy; ±2 kJ/mol)

C[C@]1(N)C[C@@H]1CF → C=C/C=C(\C)N.F (loss of hydrogen fluoride)

17
reactant, positions in Å
C 1.67 -0.12 0.14
C 0.38 0.28 -0.52
N 0.54 0.47 -1.94
C -0.53 1.24 0.18
C -0.95 -0.21 0.01
C -1.07 -1.09 1.21
F -2.27 -0.82 1.88
H 2.00 -1.10 -0.21
H 1.59 -0.16 1.22
H 2.44 0.61 -0.12
H 0.70 -0.42 -2.40
H -0.29 0.87 -2.35
H -0.26 1.56 1.17
H -1.04 1.98 -0.42
H -1.70 -0.39 -0.75
H -1.10 -2.14 0.93
H -0.26 -0.92 1.92

17
transition state, 234 kJ/mol above the reactant
C 1.72 -0.18 0.02
C 0.55 0.40 -0.69
N 0.61 0.46 -2.01
C -0.60 0.94 0.01
C -1.27 -0.43 0.08
C -1.14 -1.15 1.21
F -1.48 0.44 2.66
H 2.15 -1.02 -0.52
H 1.44 -0.49 1.02
H 2.47 0.61 0.11
H 1.28 -0.09 -2.52
H -0.13 0.90 -2.54
H -0.45 1.25 1.05
H -1.18 1.66 -0.56
H -1.98 -0.67 -0.70
H -1.79 -2.00 1.39
H -0.36 -0.99 1.93

17
product, -31 kJ/mol relative to the reactant
C 1.40 -0.74 -0.20
C 0.41 0.21 -0.81
N 0.99 1.16 -1.64
C -0.91 0.23 -0.55
C -1.65 -0.66 0.36
C -1.24 -1.10 1.56
F 0.17 2.00 1.72
H 2.14 -1.03 -0.94
H 0.90 -1.63 0.16
H 1.92 -0.27 0.63
H 1.83 0.87 -2.12
H 0.37 1.69 -2.22
H -0.15 1.52 0.98
H -1.52 0.91 -1.13
H -2.63 -0.96 0.01
H -1.87 -1.77 2.13
H -0.31 -0.79 2.00

Changing bonds at start, saddle and product (Å; atoms numbered as listed): C2–C5 1.52, 2.14, 2.52; C4–H13 1.08, 1.09, 2.15; C6–F7 1.39, 2.18, 3.41; F7–H13 3.19, 2.08, 0.93